Loss of bromide, calculated (gas phase, electronic energies; relative to separate molecules; products in contact; closed-shell steps only; machine-learned potential, ±0.6 kcal/mol)

reaction energy in kcal/mol
C/C(O)=N\N.CC(O)(O)Br → C/C(O)=[NH+]\N.CC(=O)O.[Br-]: -36.0
COC([O-])(O)CBr → COC(=O)CO.[Br-]: -35.1
CS[C@@H](C)[C@@H](N)[C@H](N)Br → CSC(C)/C(N)=C/[NH3+].[Br-]: +2.4
CC(N)C(C)(C)NBr → CC(C)=[NH+]C(C)N.[Br-]: -17.5
COC(=S)C(C)(C)Br → COC1=[S+]C1(C)C.[Br-]: +50.1
CC(N)C(C)(C)NBr → C/[NH+]=C(\C)C(C)N.[Br-]: -16.5
C[C@@H]1[C@@H](N)[C@@]1(Cl)Br → CC1=C(Cl)C1[NH3+].[Br-]: +24.2
CS[C@@H](C)[C@@H](N)[C@H](N)Br → CSC(C)/C(N)=C\[NH3+].[Br-]: +10.3